Computed reactions, easiest found (electronic energies, gas phase; products apart; ±0.03 eV)

product, barrier, reaction energy (eV)

# C=CCOC(C=C)S(C)=O
C=CCO/C=C/C.C=S=O	1.60	0.52
C=CC.C=CC(=O)S(C)=O	1.85	0.00  (loss of propene)
C=CCOC(C=C)[S+]([CH2-])O	2.49	1.27  ([1,3] hydrogen shift)
C=C[C-]1OCCCO[S+]1C	3.16	0.59
C=CC1OCCCO[S+]1[CH2-]	3.69	0.74